Computed reactions and barriers (electronic energies, gas phase; products apart; closed-shell steps only; from a machine-learned potential, ±0.03 eV)

reactant: C/C(=N\N)OC(C)(O)[CH2:1][NH:2][NH2:3]
product: C/C(=N\N)OC(C)(O)[CH:1]=[NH:2].[NH3:3]
bonds: broken C1–H4, N2–N3; formed N3–H4
barrier: 2.83 eV
reaction energy: -0.56 eV

reactant: C/C(=N\N)O[C:1](C)([OH:2])[CH2:3]NN
product: C/C(=N\N)O[C:1](C)=[O:2].NN[CH3:3]
bonds: broken C1–C3, O2–H4; formed C3–H4
barrier: 3.92 eV
reaction energy: 0.30 eV